Calculated reactions, lowest barriers found (gas phase, electronic energies; relative to separate molecules; products apart, ions in contact; closed-shell steps only; machine-learned potential)

Reactions of Cc1co[nH]sn1C#N.NC1(P)CNN1

| product | reaction energy (eV) | barrier (eV) | kind |
|---|---|---|---|
| Cc1co[nH]sn1C(=N)PC1(N)CNN1 | -0.80 ± 0.05 | 1.79 ± 0.05 | addition |

Reactions of C/C=N/C(=C/CCCl)OC

| product | reaction energy (eV) | barrier (eV) | kind |
|---|---|---|---|
| C=O.CCN=C=CCCCl | 1.05 ± 0.03 | 2.45 ± 0.03 | loss of formaldehyde |
| C=C/C=C(/N=C/C)OC.Cl | 0.65 ± 0.03 | 2.53 ± 0.03 | loss of hydrogen chloride |

Reactions of C/C(O)=C(O)/N=C1\ONC1N

| product | reaction energy (eV) | barrier (eV) | kind |
|---|---|---|---|
| C/C([O-])=C(\O)[N+]#CC(N)NO | 0.81 ± 0.03 | 1.56 ± 0.04 |  |
| C/C(O)=C(\O)NC1=C(N)NO1 | 0.73 ± 0.03 | 4.08 ± 0.03 | [1,3] hydrogen shift |

Reactions of CCC(C)(Cl)C(C)(C)OC

| product | reaction energy (eV) | barrier (eV) | kind |
|---|---|---|---|
| C=C(CC)C(C)(C)OC.Cl | 0.81 ± 0.03 | 2.48 ± 0.03 | loss of hydrogen chloride |
| C=C(C)C(C)(Cl)CC.CO | 0.72 ± 0.03 | 2.96 ± 0.03 | loss of methanol |
| C=C(Cl)C(C)(C)OC.CC | 1.02 ± 0.03 | 5.19 ± 0.03 | loss of ethane |

Reactions of C=C(O)/C(C)=N/CCCN

| product | reaction energy (eV) | barrier (eV) | kind |
|---|---|---|---|
| CC(=O)/C(C)=N/CCCN | -0.28 ± 0.03 | 2.80 ± 0.03 | [1,3] hydrogen shift |
| C=C(NCCCN)C(C)=O | -0.23 ± 0.03 | 3.09 ± 0.03 |  |
| C=NC(=C)C(=C)O.CCN | 1.34 ± 0.03 | 3.49 ± 0.09 |  |

Reactions of CN1N[SiH]1C.FNC1(F)CS1

| product | reaction energy (eV) | barrier (eV) | kind |
|---|---|---|---|
| C[N+](=N)[SiH](C)F.N=C(F)C[S-] | -3.40 ± 0.09 | 0.66 ± 0.03 |  |
| C[SiH]1N[N+]1(C)CC(F)([S-])NF | -0.45 ± 0.03 | 1.41 ± 0.03 |  |
| CN1N[Si@@]1(C)S[C@](C)(F)NF | -2.27 ± 0.03 | 2.20 ± 0.03 |  |

Reactions of C#CC(O)CCOC#CCC

| product | reaction energy (eV) | barrier (eV) | kind |
|---|---|---|---|
| C#CC(O)C=C.CCC=C=O | -0.54 ± 0.02 | 1.52 ± 0.02 |  |
| C#C[C@@H]1CCO[C][C@@H](CC)O1 | 0.73 ± 0.02 | 2.79 ± 0.02 |  |
| CCC#COCCC1C=C1O | 0.70 ± 0.02 | 3.69 ± 0.09 |  |

Reactions of C=C(C#N)CCl.CNC(=O)S

| product | reaction energy (eV) | barrier (eV) | kind |
|---|---|---|---|
| C=C(CCl)C(=N)OC(=S)NC | -0.08 ± 0.03 | 0.89 ± 0.03 | addition |
| CNC(=S)OCC(C#N)CCl | -0.52 ± 0.03 | 1.32 ± 0.03 | addition |
| CNC(=S)OC(C)(C#N)CCl | -0.36 ± 0.03 | 1.34 ± 0.03 | addition |
| C=C(CCl)C(=N)SC(=O)NC | -0.47 ± 0.03 | 1.79 ± 0.03 | addition |
| C=C(CCl)C(=N)O/C(S)=N\C | 0.61 ± 0.03 | 1.98 ± 0.03 | addition |
| CNC1(S)N=C=C(CCl)CO1 | 2.28 ± 0.03 | 2.35 ± 0.03 | [4+2] cycloaddition |
| C/N=C(/S)OCC(C#N)CCl | 0.30 ± 0.03 | 2.49 ± 0.03 | addition |

Reactions of OC1=NCC(F)C1

| product | reaction energy (eV) | barrier (eV) | kind |
|---|---|---|---|
| O=C1CC(F)CN1 | -0.47 ± 0.02 | 1.78 ± 0.02 | [1,3] hydrogen shift |
| F.OC1=NCC=C1 | 0.44 ± 0.02 | 2.55 ± 0.02 | loss of hydrogen fluoride |
| F.OC1=NC=CC1 | 0.54 ± 0.02 | 2.76 ± 0.02 | loss of hydrogen fluoride |
| CC(F)CN=C=O | -0.07 ± 0.02 | 3.54 ± 0.02 |  |
| OC1=CC(F)CN1 | 0.53 ± 0.02 | 3.79 ± 0.02 |  |

Reactions of ClOON1[C@@H]2C[C@@]21Cl

| product | reaction energy (eV) | barrier (eV) | kind |
|---|---|---|---|
| O=[O+]C1CC(Cl)=N1.[Cl-] | -1.62 ± 0.09 | 0.25 ± 0.03 | loss of chloride |

Reactions of C=C1N2CSN12.CC(C)=C=C=O

| product | reaction energy (eV) | barrier (eV) | kind |
|---|---|---|---|
| CC1(C)SCN2N=C2CC1=C=O | -2.89 ± 0.04 | 0.72 ± 0.04 |  |

Reactions of CC1(O)C=NO1.CN1CB(N)C1

| product | reaction energy (eV) | barrier (eV) | kind |
|---|---|---|---|
| CC(=O)/C=N\O.CN1CB(N)C1 | -0.73 ± 0.04 | -0.12 ± 0.04 |  |